Lowest calculated barriers found (gas phase, no zero-point energy; products apart; ±1.8 kJ/mol)

reaction, barrier, reaction energy (kJ/mol)
CCC=C=C(CC)CCO >> C=C(/C=C/CC)CC.C=O  172  25
CCC=C=C(CC)CCO >> C=CO.CCC#CCCC  236  87
CCC=C=C(CC)CCO >> CC/C=C1\OCCC1CC  284  -101
C#C/C=C(\C)C(=N)F >> C=C=CC(=C)C(=N)F  222  13
C#C/C=C(\C)C(=N)F >> C#C/C=C\C.N#CF  443  169